Partners for C=CC1CO1: lowest calculated barriers found (electronic energies, gas phase; relative to separate molecules)

| partner | products | barrier (kcal/mol) | reaction energy (kcal/mol) |
|---|---|---|---|
| furan | C1=C[C@H]2O[C@@H]1C[C@H]2[C@@H]1CO1 | 21.9 ± 0.4 | -12.8 ± 0.4 |
| N,N-dimethylvinylamine | C[N+](C)=CCC/C=C/C[O-] | 34.0 ± 0.7 | 8.5 ± 0.7 |
| phosphine | C[C@H](P)[C@H]1CO1 | 44.7 ± 0.4 | -25.2 ± 0.4 |
| methanethiol | CS[C@H](C)[C@H]1CO1 | 44.3 ± 0.5 | -25.0 ± 0.5 |
| formaldehyde oxide | C1OOCC1C1CO1 | -1.6 ± 0.3 | -64.2 ± 0.3 |
| hydrazoic acid | C1NN=N[C@H]1[C@@H]1CO1 | 20.1 ± 0.6 | -23.9 ± 0.6 |
| pyridine | C1=C[C@H]2N=C[C@@H]1C[C@H]2[C@H]1CO1 | 29.6 ± 0.8 | -4.7 ± 0.8 |
| ethanol | C=CC(O)COCC | 49.3 ± 0.3 | -29.0 ± 0.3 |
| ozone | C1O[C@H]1[C@H]1COOO1 | 3.8 ± 0.4 | -54.2 ± 0.5 |